Calculated reaction energies (gas phase, electronic energies; ±0.6 kcal/mol)

Start: CN(O)[C@@]1(Cl)O[C@H]1N

| product | reaction energy (kcal/mol) | kind |
|---|---|---|
| CN(O)C(=O)C(N)Cl | -31.5 |  |
| CN(O)C(O)(Cl)C=N | -12.1 |  |